Calculated reaction path (gas phase, no zero-point energy; ±0.03 eV)

COCC1(C(C)(O)O)CN1 → COCC1(C(C)=O)CN1.O (loss of water)

Start (Å)
C 1.04 -2.20 1.98
O 0.79 -1.40 0.85
C 0.48 -0.07 1.23
C 0.21 0.77 0.02
C -1.03 0.43 -0.80
C -0.83 -0.78 -1.69
O -2.07 0.24 0.13
O -1.38 1.50 -1.67
C 1.36 1.36 -0.69
N 0.56 2.18 0.25
H 1.87 -1.81 2.57
H 0.16 -2.26 2.62
H 1.30 -3.19 1.62
H -0.39 -0.06 1.89
H 1.33 0.38 1.77
H -1.76 -1.01 -2.20
H -0.07 -0.57 -2.44
H -0.51 -1.63 -1.09
H -2.80 -0.18 -0.34
H -1.89 2.11 -1.14
H 1.25 1.57 -1.74
H 2.36 1.13 -0.35
H -0.05 2.77 -0.31

Saddle point (Å), 1.79 eV above the start
C 1.24 -2.26 1.75
O 0.97 -1.39 0.67
C 0.53 -0.13 1.14
C 0.28 0.80 -0.02
C -0.88 0.56 -0.93
C -1.03 -0.81 -1.52
O -2.25 0.78 0.11
O -1.26 1.58 -1.67
C 1.44 1.47 -0.66
N 0.59 2.20 0.28
H 2.02 -1.86 2.40
H 0.34 -2.43 2.35
H 1.57 -3.20 1.33
H -0.39 -0.25 1.72
H 1.28 0.33 1.78
H -1.96 -0.87 -2.07
H -0.21 -0.94 -2.23
H -0.94 -1.60 -0.78
H -2.90 0.09 -0.06
H -2.20 1.53 -0.80
H 1.34 1.72 -1.71
H 2.43 1.23 -0.31
H -0.06 2.76 -0.27

Product (Å), -0.02 eV from the start
C 1.68 -2.34 1.29
O 1.36 -1.37 0.32
C 0.75 -0.24 0.91
C 0.42 0.76 -0.15
C -0.72 0.50 -1.10
C -1.16 -0.91 -1.32
O -3.11 0.87 0.57
O -1.26 1.44 -1.66
C 1.51 1.59 -0.72
N 0.59 2.16 0.25
H 2.37 -1.94 2.04
H 0.79 -2.71 1.80
H 2.16 -3.17 0.77
H -0.15 -0.54 1.46
H 1.43 0.23 1.62
H -1.94 -0.93 -2.08
H -0.31 -1.53 -1.61
H -1.55 -1.31 -0.38
H -3.80 1.31 1.06
H -2.96 1.40 -0.21
H 1.42 1.90 -1.75
H 2.52 1.42 -0.36
H -0.12 2.69 -0.25

Bond lengths, start to saddle to product (Å; atoms in order): C5-O7 1.41, 1.73, 2.94; O8-H20 0.96, 1.28, 2.23; O7-H20 2.27, 1.18, 0.96